Computed reactions and their energies (electronic energies, gas phase; reactants and products apart; closed-shell steps only; ±3 kJ/mol)

product, reaction energy (kJ/mol)

Reactions of C=C=NC(C)Br.CCCBr
CCCC/C(Br)=N/C(C)Br	-144
C/C(CCCBr)=N\C(C)Br	-140

Reactions of COC/N=C(/C)C(C)N(C)N
C=NC(C)/C(C)=N\COC.N	-43

Reactions of CC(=O)OC#N
CC(=O)N=C=O	-95
C=C=O.N=C=O	29
C=C(O)OC#N	102

Reactions of C=C(C)OC(C)(N)CC
CC(C)=O.CCC(C)=N	-3
C/C=C(/C)N.CC(C)=O	10
C=C(C)O.CCC(C)=N	43
C=C(C)O.C=C(N)CC	61
C=C(C)OC(=C)CC.N	79
C#CC.CCC(C)(N)O	122
C.C=C(C)OC(=N)CC	40
C=C(C)OC(C)=N.CC	48